Loss of methanethiol, calculated (electronic energies, gas phase; products apart; closed-shell steps only; from a machine-learned potential, ±0.6 kcal/mol)

(reaction energy, barrier; kcal/mol)
- CS[C@H](N)[C@H](C)C=O → CC(C=N)C=O.CS: 20.0, 49.7
- CS[C@H](N[C@H](N)F)SN → CS.NS/C=N/C(N)F: 17.8, 52.8
- CS[C@H](N)[C@H](C)C=O → C/C(C=O)=C/N.CS: 9.5, 55.1
- CSCCCO[SiH2]Cl → C=CCO[SiH2]Cl.CS: 25.6, 78.2
- C[SiH](C)C(=O)C(O)CS → CS.C[SiH](C)C(=O)C=O: 22.2, 100.9
- C=C(C=O)C(C)(O)C(=N)CS → C=C(C=O)C(C)(O)C#N.CS: 16.1, 101.9